Lowest calculated barriers found (gas phase, electronic energies; closed-shell steps only)

reactant: C[C@@]12OCC[Si@@H](O1)[C@@H](Br)C2=O
product: C[C@]12OCC[Si@H](O/C1=C\Br)O2
barrier: 56 ± 1 kcal/mol
reaction energy: -17 ± 1 kcal/mol

reactant: C[C@@]12OCC[Si@@H](O1)[C@@H](Br)C2=O
product: C=C1O[Si@H](CCO)[C@@H](Br)C1=O
barrier: 57 ± 1 kcal/mol
reaction energy: 6 ± 1 kcal/mol

reactant: C[C@@]12OCC[Si@@H](O1)[C@@H](Br)C2=O
product: C=C1OCC[Si@@H](O)[C@@H](Br)C1=O
barrier: 60 ± 1 kcal/mol
reaction energy: 2 ± 1 kcal/mol

reactant: C[C@@]12OCC[Si@@H](O1)[C@@H](Br)C2=O
product: CC1=C(O)[C@H](Br)[Si@@H](CC=O)O1
barrier: 72 ± 2 kcal/mol
reaction energy: 4 ± 1 kcal/mol

reactant: C[C@@]12OCC[Si@@H](O1)[C@@H](Br)C2=O
product: C=C[Si@H]1O[C@@](C)(O)C(=O)[C@@H]1Br
barrier: 75 ± 1 kcal/mol
reaction energy: 4 ± 1 kcal/mol

reactant: C[C@@]12OCC[Si@@H](O1)[C@@H](Br)C2=O
product: C[C@@]12OCC[Si@@H](O1)C(Br)=C2O
barrier: 77 ± 1 kcal/mol
reaction energy: 6 ± 1 kcal/mol

reactant: C[C@@]12OCC[Si@@H](O1)[C@@H](Br)C2=O
product: C[C@@]12O[C@H]3C[Si@@H](O1)[C@@H](Br)[C@]32O
barrier: 118 ± 1 kcal/mol
reaction energy: 10 ± 1 kcal/mol